[1,3] hydrogen shift, calculated barrier and reaction energy (gas phase, no zero-point energy; closed-shell steps only; ±0.8 kcal/mol)

(barrier, reaction energy; kcal/mol)
N#Cc1ccc([C@@H]2C(=O)NC(=O)[C@@H]2F)cc1 → N#Cc1ccc([C@@H]2C(O)=NC(=O)[C@@H]2F)cc1: 55, 15
CP(C)[C@@H]1C(=O)NC(=O)[C@@H]1c1cccs1 → CP(C)[C@@H]1C(O)=NC(=O)[C@@H]1c1cccs1: 55, 18
CC[C@@]1(C)C[SiH2][C@@H](C)NC1=O → CC[C@@]1(C)C[SiH2][C@@H](C)N=C1O: 42, 12
CCN(N)[C@@H](O)[C@H](N)OCN → CCN(N)[C-](O)C([NH3+])OCN: 76, 72
CC(C)[C@@H]1C(=O)NC(=O)[C@H]1N → CC(C)[C@@H]1C(O)=NC(=O)[C@H]1N: 54, 17
CC[C@@H]1C(=O)NC(=O)[C@@H]1C#N → CC[C@@H]1C(O)=NC(=O)[C@@H]1C#N: 54, 16
O=C1NC(=O)[C@@H](Br)[C@@H]1F → O=C1N=C(O)[C@@H](Br)[C@@H]1F: 55, 16
CC(C)[C@@H]1C(=O)NC(=O)[C@@H]1C(F)F → CC(C)[C@@H]1C(O)=NC(=O)[C@@H]1C(F)F: 56, 16
NC(=O)[C@@H]1C(=O)NC(=O)[C@H]1C(F)F → NC(=O)[C@@H]1C(=O)N=C(O)[C@H]1C(F)F: 55, 16
C#CC[C@@H]1C(=O)NC(=O)[C@H]1C=C → C#CC[C@@H]1C(O)=NC(=O)[C@H]1C=C: 58, 17